Isomers, calculated energies in kJ/mol (gas phase, electronic energies; best shapes found; ±2 kJ/mol)

CCCC#CC(=O)C(C)Cl < CCCC#C/C(O)=C(/C)Cl < CCC=C=C=C(O)C(C)Cl
0, 28, 67

CC1CN=CC1(C)C < CC1=C(C)C(C)NC1 < C=C1CNCC1(C)C < C=C(C)C(C)(C)C=N < CC1(C)C=NC1(C)C < C=C1CC(N)C1(C)C
0, 19, 43, 60, 83, 92